[R]CN=C=O with chloride (substitution at carbon): calculated barriers for 17 substituents R (gas phase, no zero-point energy; relative to the pair in contact; products in contact; lowest routes found)

R = phenyl: O=C=NCc1ccccc1.[Cl-] → ClCc1ccccc1.N#C[O-]

barrier, reaction energy (kcal/mol)
methoxy: 24.1 ± 0.5, 10.3 ± 0.5
H: 25.3 ± 0.3, 10.8 ± 0.4
isopropenyl: 26.8 ± 0.6, 11.0 ± 0.6
silyl: 27.7 ± 0.4, 15.2 ± 0.4
4-pyridyl: 28.1 ± 0.8, 11.7 ± 0.8
2-furyl: 28.8 ± 0.7, 10.5 ± 0.7
4-chlorophenyl: 29.2 ± 0.8, 11.3 ± 0.8
phenyl: 29.3 ± 0.8, 11.6 ± 0.8
4-fluorophenyl: 29.5 ± 0.8, 11.4 ± 0.8
benzyl: 31.8 ± 0.8, 11.7 ± 0.8
methylthio: 32.9 ± 0.5, 11.6 ± 0.5
fluoro: 33.5 ± 0.4, 15.4 ± 0.4
aminomethyl: 33.9 ± 0.5, 13.8 ± 0.5
hydroxymethyl: 35.2 ± 0.5, 13.2 ± 0.5
2-hydroxyethyl: 35.6 ± 0.6, 21.0 ± 0.6
tert-butyl: 36.6 ± 0.6, 11.4 ± 0.6
methylsulfonyl: 41.3 ± 0.7, 21.4 ± 0.7